Calculated reactions, lowest barriers found (electronic energies, gas phase; products apart; closed-shell steps only; from a machine-learned potential)

# C=C=C[C@@](S)(CC)[C@@H](C)N
  C=C[C@H]1S[C@]1(CC)[C@@H](C)N   barrier 160 ± 3 kJ/mol   ΔE -74 ± 3 kJ/mol
  C=C/C=C(/S)CC.CC=N   barrier 235 ± 3 kJ/mol   ΔE 10 ± 3 kJ/mol
  C=C=C/C(=C/C)C(C)N.S   barrier 236 ± 9 kJ/mol   ΔE 78 ± 3 kJ/mol  (loss of hydrogen sulfide)
  C=C=CC(=S)CC.CCN   barrier 301 ± 3 kJ/mol   ΔE 70 ± 3 kJ/mol
  CC[C@]1(S)C=CCN[C@@H]1C   barrier 303 ± 3 kJ/mol   ΔE -109 ± 3 kJ/mol
  C=C=CC(S)(C=C)CC.N   barrier 310 ± 3 kJ/mol   ΔE 78 ± 3 kJ/mol  (loss of ammonia)
  C=C=CC(=S)C(C)N.CC   barrier 311 ± 3 kJ/mol   ΔE 57 ± 3 kJ/mol  (loss of ethane)

* * *

# O=C=C=C(OBr)C1CC1
  O=C=C1OC1(Br)C1CC1   barrier 157 ± 9 kJ/mol   ΔE -12 ± 3 kJ/mol

* * *

# C=C(Cl)ON[C@@]12C[C@@H]1ON2C
  C=C(Cl)ON/C(CC=O)=N\C   barrier 113 ± 3 kJ/mol   ΔE -292 ± 3 kJ/mol

* * *

# C=C(COC)OCC
  C=C(C)OCC.C=O   barrier 215 ± 1 kJ/mol   ΔE 26 ± 1 kJ/mol  (loss of formaldehyde)
  C=C.COCC(C)=O   barrier 219 ± 2 kJ/mol   ΔE 31 ± 1 kJ/mol  (loss of ethylene)
  C#CCOC.CCO   barrier 340 ± 1 kJ/mol   ΔE 151 ± 1 kJ/mol  (loss of ethanol)
  CCOC(C=O)CC   barrier 345 ± 1 kJ/mol   ΔE -72 ± 1 kJ/mol
  C=C=COC.CCO   barrier 364 ± 1 kJ/mol   ΔE 136 ± 1 kJ/mol  (loss of ethanol)

* * *

# C=NOC(=O)CC=O
  C#N.O=CCC(=O)O   barrier 147 ± 2 kJ/mol   ΔE -137 ± 2 kJ/mol  (loss of hydrogen cyanide)
  C=[NH+][O-].O=C=CC=O   barrier 180 ± 2 kJ/mol   ΔE 152 ± 2 kJ/mol
  C=NOC(=O)/C=C/O   barrier 259 ± 2 kJ/mol   ΔE 11 ± 2 kJ/mol  ([1,3] hydrogen shift)
  CN1OC=CC(=O)O1   barrier 292 ± 2 kJ/mol   ΔE 136 ± 2 kJ/mol

* * *

# F[C@@H](Cc1cccs1)[C@@H]1CO1
  O=CCC(F)Cc1cccs1   barrier 259 ± 9 kJ/mol   ΔE -98 ± 3 kJ/mol
  CC(=O)C(F)Cc1cccs1   barrier 260 ± 9 kJ/mol   ΔE -117 ± 3 kJ/mol
  C(=C\C1CO1)/c1cccs1.F   barrier 262 ± 3 kJ/mol   ΔE 43 ± 3 kJ/mol  (loss of hydrogen fluoride)
  OC/C=C(/F)Cc1cccs1   barrier 284 ± 3 kJ/mol   ΔE -43 ± 3 kJ/mol
  F[C@@H](/C=C1/C=CCS1)[C@@H]1CO1   barrier 421 ± 3 kJ/mol   ΔE 65 ± 3 kJ/mol  ([1,5] hydrogen shift)